Computed reactions, easiest found (gas phase, electronic energies; reactants and products apart; closed-shell steps only)

product, barrier, reaction energy (kcal/mol)

C#CCC#C.S
C#CCC(=C)S	52.0 ± 0.5	-36.7 ± 0.4  (addition)
C#CC/C=C/S	56.4 ± 0.5	-35.6 ± 0.4  (addition)

C#Cc1ccco1.S
C#CC1(S)C=CCO1	40.6 ± 0.6	4.8 ± 0.6  (addition)
C=C=C1OC=CC1S	41.3 ± 2.1	-0.5 ± 0.6  (addition)
SC=C=C1CC=CO1	46.5 ± 0.6	-2.1 ± 0.6  (addition)
C#CC1=CCC(S)O1	51.9 ± 0.6	-2.6 ± 0.6  (addition)
C#C[C@H]1OC=C[C@@H]1S	52.2 ± 0.6	1.5 ± 0.6  (addition)
C#CC1(S)CC=CO1	52.6 ± 0.6	2.3 ± 0.6  (addition)
S/C=C/c1ccco1	54.8 ± 0.6	-37.2 ± 0.6  (addition)
C=C(S)c1ccco1	61.7 ± 2.1	-36.4 ± 0.6  (addition)

C#CC#C.S
C=C=C=CS	44.0 ± 0.4	-25.6 ± 0.3  (addition)
C#CC(=C)S	67.0 ± 2.0	-31.9 ± 0.4  (addition)

C#Cc1ccc(Cl)cc1.S
C=C(S)c1ccc(Cl)cc1	45.4 ± 2.1	-33.8 ± 0.7  (addition)
SC=C=C1C=CC(Cl)=CC1	53.6 ± 0.8	11.1 ± 0.7  (addition)
S/C=C/c1ccc(Cl)cc1	54.6 ± 0.7	-33.9 ± 0.7  (addition)
C#CC1=CC=C(Cl)CC1S	60.5 ± 2.1	10.6 ± 0.7  (addition)
C#CC1(S)C=CC(Cl)=CC1	62.9 ± 2.1	17.8 ± 0.7  (addition)
C#C[C@H]1C=CC(Cl)=C[C@@H]1S	64.9 ± 0.8	17.2 ± 0.7  (addition)

C#Cc1cccs1.S
C=C=C1SC=CC1S	41.8 ± 2.1	-0.1 ± 0.6  (addition)
C=C(S)c1cccs1	43.4 ± 2.1	-34.7 ± 0.6  (addition)
C#CC1(S)C=CCS1	46.6 ± 0.6	7.4 ± 0.6  (addition)
SC=C=C1CC=CS1	47.6 ± 0.6	-0.5 ± 0.6  (addition)
C#CC1=CCC(S)S1	53.3 ± 0.6	1.0 ± 0.6  (addition)
S/C=C/c1cccs1	54.3 ± 0.6	-34.9 ± 0.6  (addition)

BO.C#CCCO
C=C(BO)CCO	17.5 ± 0.5	-47.1 ± 0.5  (addition)
C#CCCOBO.[H][H]	23.3 ± 0.5	-28.8 ± 0.5
OBC#CCCO.[H][H]	38.9 ± 0.5	-7.4 ± 0.5
C#CCC(O)BO.[H][H]	42.4 ± 0.5	1.0 ± 0.5
C#CC(BO)CO.[H][H]	44.0 ± 0.5	2.9 ± 0.5
BOC(=C)CCO	52.4 ± 0.5	-28.0 ± 0.5  (addition)

BO.C#COC(C)=O
CC(=O)O/C=C/BO	12.1 ± 0.6	-65.1 ± 0.6  (addition)
CC(=O)O[C]CBO	29.4 ± 0.6	-9.3 ± 0.6  (addition)

BO.C#Cc1ccc(OC)cc1
C#CC1=CC(BO)C(OC)=CC1	42.9 ± 0.9	-1.6 ± 0.8  (addition)
BO/C=C/c1ccc(OC)cc1	57.3 ± 0.8	-26.8 ± 0.8  (addition)
BO[C@H]1C=C(C#C)C=C[C@@H]1OC	74.1 ± 0.8	24.5 ± 0.8  (addition)

BO.C#CC(=O)O
C=C=C(O)OBO	19.8 ± 0.5	-36.6 ± 0.5  (addition)

BO.C#CO
OB/C=C/O	12.4 ± 0.4	-65.2 ± 0.3  (addition)
C#CO[BH2-][OH2+]	14.9 ± 0.3	-8.5 ± 0.3  (addition)
O=C=CBO.[H][H]	18.7 ± 0.4	-45.2 ± 0.4
OBC[C]O	20.1 ± 0.3	-16.1 ± 0.3  (addition)
BC=C(O)O	20.5 ± 0.4	-29.4 ± 0.3
C#COBO.[H][H]	24.1 ± 0.4	-28.5 ± 0.3

BO.C#Cc1ccc(N)cc1
NC1=CCC(=C=CBO)C=C1	43.9 ± 0.8	-7.3 ± 0.8  (addition)
BO/C=C/c1ccc(N)cc1	60.3 ± 0.8	-26.5 ± 0.8  (addition)

C#Cc1cccs1.NO
NO/C=C/c1cccs1	46.8 ± 0.6	-31.0 ± 0.6  (addition)
C=C(ON)c1cccs1	49.5 ± 0.6	-32.0 ± 0.6  (addition)
NOC=C=C1CC=CS1	59.7 ± 0.6	5.3 ± 0.7  (addition)